Lowest calculated barriers found (gas phase, electronic energies; relative to separate molecules; ±4 kJ/mol)

Start: CC(=O)/C=C/OC(F)(F)F.CNC
1. C/C(O)=C/C(OC(F)(F)F)N(C)C; barrier 43 kJ/mol, energy change -68 kJ/mol